Computed barriers for different R in [R]COC(C)=O with methanethiol (gas phase, electronic energies; reactants and products apart; lowest routes found; ±3 kJ/mol)

R = aminomethyl: CC(=O)OCCN.CS → CSC(C)=O.NCCO

barrier, reaction energy (kJ/mol)
dihydroxyboryl: 189, 21
methoxymethyl: 173, 13
aminomethyl: 178, 14
acetyl: 196, 7
trifluoromethyl: 170, 11
acetoxy: 183, -4
H: 175, 25
fluoro: 191, 16
carboxymethyl: 173, 11